Lowest calculated barriers found (gas phase, no zero-point energy; reactants and products apart; closed-shell steps only)

C=CO.CC(=O)CC1CO1
1. C[C@@](O)(CC=O)C[C@@H]1CO1; Ea = 87 ± 2 kJ/mol   ΔE = -88 ± 2 kJ/mol  (addition)

* * *

C1CC(C2CO2)C1.C=CO
1. C[C@@H](O)[C@@H]1CC[C@@H]1[C@@H]1CO1; Ea = 378 ± 2 kJ/mol   ΔE = -96 ± 2 kJ/mol  (addition)

* * *

C=CO.OCCC1CO1
1. O=CCC(CO)CCO; Ea = 187 ± 2 kJ/mol   ΔE = -168 ± 2 kJ/mol
2. C[C@@H](O)OCC[C@@H]1CO1; Ea = 191 ± 2 kJ/mol   ΔE = -91 ± 2 kJ/mol  (addition)
3. O=CCCC(O)CCO; Ea = 195 ± 2 kJ/mol   ΔE = -187 ± 2 kJ/mol
4. OCC[C@@H]1CC[C@@H](O)O1; Ea = 260 ± 2 kJ/mol   ΔE = -223 ± 2 kJ/mol
5. OCCOCCC1CO1; Ea = 275 ± 2 kJ/mol   ΔE = -50 ± 2 kJ/mol  (addition)

* * *

C1CO1.C=CO
1. O=CCCCO; Ea = 189 ± 1 kJ/mol   ΔE = -196 ± 1 kJ/mol
2. O/C=C/CCO; Ea = 262 ± 8 kJ/mol   ΔE = -157 ± 1 kJ/mol
3. CCO.[C]1CO1; Ea = 308 ± 8 kJ/mol   ΔE = 156 ± 1 kJ/mol
4. C=COCOC; Ea = 311 ± 1 kJ/mol   ΔE = -99 ± 1 kJ/mol
5. OCCC1CO1; Ea = 418 ± 2 kJ/mol   ΔE = -104 ± 1 kJ/mol  (addition)

* * *

C=CO.ClC1CO1
1. Cl.O=CCCC=O; Ea = 95 ± 2 kJ/mol   ΔE = -165 ± 2 kJ/mol

* * *

C=CO.COC(=O)C1CO1
1. CO[C@@](O)(CC=O)[C@@H]1CO1; Ea = 104 ± 2 kJ/mol   ΔE = -40 ± 2 kJ/mol  (addition)
2. C=CO[C@@](O)(OC)[C@H]1CO1; Ea = 157 ± 2 kJ/mol   ΔE = 10 ± 2 kJ/mol  (addition)

* * *

C1CC1C1CO1.C=CO
1. C1CC1C1CO1.CC=O; Ea = 172 ± 2 kJ/mol   ΔE = -39 ± 2 kJ/mol  (hydrogen shift, carried by another molecule)

* * *

C=CO.OCC1CO1
1. C[C@@H](O)OC[C@@H]1CO1; Ea = 164 ± 1 kJ/mol   ΔE = -96 ± 1 kJ/mol  (addition)
2. O=CCC(CO)CO; Ea = 172 ± 2 kJ/mol   ΔE = -184 ± 1 kJ/mol
3. C=COCC(O)CO; Ea = 184 ± 2 kJ/mol   ΔE = -118 ± 1 kJ/mol
4. C=COC(CO)CO; Ea = 189 ± 1 kJ/mol   ΔE = -101 ± 1 kJ/mol
5. C[C@@H](O)OC[C@H]1CO1; Ea = 202 ± 1 kJ/mol   ΔE = -89 ± 1 kJ/mol  (addition)
6. O=CCCC(O)CO; Ea = 224 ± 1 kJ/mol   ΔE = -193 ± 1 kJ/mol
7. OCCOCC1CO1; Ea = 266 ± 1 kJ/mol   ΔE = -48 ± 1 kJ/mol  (addition)